Computed reactions and their energies (gas phase, electronic energies; products apart; closed-shell steps only)

# C/C=C(/C)C1(S)CON1C
* C/C=C(C)\C(S)=N\C.C=O, ΔE -28.7 ± 0.7 kcal/mol  (retro-[2+2] cycloaddition)
* C=NC(S)(CO)/C(C)=C\C, ΔE -36.9 ± 0.7 kcal/mol
* C/C=C(/C)C(=[SH+])CO[N-]C, ΔE 32.0 ± 2.1 kcal/mol  (ring opening)
* C/C=C(/C)C1=CON1C.S, ΔE 16.4 ± 0.7 kcal/mol  (loss of hydrogen sulfide)
* CC[C@@]1(C)S[C@@]12CON2C, ΔE -5.6 ± 0.7 kcal/mol
* C=C/C(C)=C(\S)CONC, ΔE -4.1 ± 0.7 kcal/mol

* * *

# FC1NC(CCl)=C=CO1
* C#CC(=N)CCl.O=CF, ΔE -7.2 ± 0.7 kcal/mol  (retro-[4+2] cycloaddition)
* ClCC1=C=COC=N1.F, ΔE 13.1 ± 0.6 kcal/mol  (loss of hydrogen fluoride)
* C#CC(CCl)NC(=O)F, ΔE -38.7 ± 0.6 kcal/mol